Computed barriers for different R in [R]CN(C)C(C)=O (loss of ketene) (gas phase, no zero-point energy; closed-shell steps only; lowest routes found; from a machine-learned potential, ±0.02 eV)

R = trifluoromethyl: CC(=O)N(C)CC(F)(F)F → C=C=O.CNCC(F)(F)F

barrier, eV
CC(=O)N(C)COC(F)(F)F → C=C=O.CNCOC(F)(F)F: 3.29
CC(=O)N(C)CC#N → C=C=O.CNCC#N: 3.16
CC(=O)OCN(C)C(C)=O → C=C=O.CNCOC(C)=O: 3.28
CC(=O)N(C)CC(F)(F)F → C=C=O.CNCC(F)(F)F: 3.29
CC(=O)N(C)CCl → C=C=O.CNCCl: 3.28
CC(=O)N(C)CBr → C=C=O.CNCBr: 3.29
CC(=O)N(C)CF → C=C=O.CNCF: 3.27